Loss of acetylene, calculated barrier and reaction energy (electronic energies, gas phase; products apart; closed-shell steps only; from a machine-learned potential)

(barrier, reaction energy; kJ/mol)
C#CC#COC=C → C#C.C#CC=C=O: 191 ± 1, 14 ± 1
C=C[C@@](N)(CC)C(=S)[C@@H](C)S → C#C.CC/C(N)=C(\S)C(C)S: 249 ± 3, 145 ± 3
C=CC(C#CN)CC → C#C.CCC=C=CN: 284 ± 2, 149 ± 2
C=C/C(C)=C/B(O)CC → C#C.C/C=C\B(O)CC: 470 ± 3, 191 ± 3